Calculated reactions, lowest barriers found (electronic energies, gas phase; relative to separate molecules; from a machine-learned potential)

# C=C=C(C)N=C.CNOCC=O
* C=C1C(C)=NCOC1CONC, Ea = 22 ± 1 kcal/mol; energy change -48 ± 1 kcal/mol

* * *

# C=CC(=C)OC.O=C1C=C(O)C(=O)N1
* COC1=CCOC2(C=C(O)C(=O)N2)C1, Ea = 32 ± 1 kcal/mol; energy change -8 ± 1 kcal/mol
* COC1=CCC2(NC(=O)C=C2O)OC1, Ea = 40 ± 1 kcal/mol; energy change -11 ± 1 kcal/mol

* * *

# Br.Nc1ccc(C2=CC(=O)NC2=O)cc1
* NC1=CC(Br)/C(=C2\CC(=O)NC2=O)C=C1, Ea = 18 ± 1 kcal/mol; energy change +6 ± 1 kcal/mol

* * *

# C=P.CSC1=CC(=O)NC1=O
* CS[C@]12PC[C@H]1C(=O)NC2=O, Ea = 21 ± 2 kcal/mol; energy change -30 ± 1 kcal/mol
* CPOC1=NC(=O)C(SC)=C1, Ea = 24 ± 1 kcal/mol; energy change -14 ± 1 kcal/mol
* CPOC1=NC(=O)C=C1SC, Ea = 26 ± 1 kcal/mol; energy change -14 ± 1 kcal/mol
* CSC1=CC(=O)N=C1OCP, Ea = 40 ± 1 kcal/mol; energy change +6 ± 1 kcal/mol
* CSC12C=C(NC1=O)OPC2, Ea = 42 ± 1 kcal/mol; energy change +25 ± 1 kcal/mol
* CPN1C(=O)C=C(SC)C1=O, Ea = 45 ± 1 kcal/mol; energy change -34 ± 1 kcal/mol
* CSC1=C2NC(=O)C1PCO2, Ea = 45 ± 1 kcal/mol; energy change +35 ± 1 kcal/mol